Easiest reactions found, calculated (electronic energies, gas phase; reactants and products apart; closed-shell steps only; machine-learned potential)

{"reactant": "C=CCC(=O)C(N)(O)S", "reactions_kcal_mol": [{"product": "C=CCC(=O)C(N)=O.S", "reaction_energy": -4, "barrier": 23, "error": 1, "type": "loss of hydrogen sulfide"}, {"product": "C=CCC(=O)C(=O)S.N", "reaction_energy": 5, "barrier": 36, "error": 1, "type": "loss of ammonia"}, {"product": "C=CCC(=O)C(N)=S.O", "reaction_energy": -2, "barrier": 37, "error": 1, "type": "loss of water"}, {"product": "C[C@H]1CC(=O)[C@](N)(S)O1", "reaction_energy": -12, "barrier": 55, "error": 1}]}

{"reactant": "C=NC(ONN)N(C)O", "reactions_kcal_mol": [{"product": "C/N=C/N(C)O.NN=O", "reaction_energy": -8, "barrier": 31, "error": 1}, {"product": "CN(O)/C=N/CN.N=O", "reaction_energy": 3, "barrier": 40, "error": 2}, {"product": "CN1OCNC1ONN", "reaction_energy": -10, "barrier": 64, "error": 1}]}

{"reactant": "C=C(N)OC1C=NCN1", "reactions_kcal_mol": [{"product": "C1=NCN=C1.CC(N)=O", "reaction_energy": -18, "barrier": 19, "error": 1}, {"product": "NC(=O)CN1C=CNC1", "reaction_energy": -17, "barrier": 31, "error": 1, "type": "[3,3] sigmatropic shift"}, {"product": "C1=NCN=C1.C=C(N)O", "reaction_energy": 5, "barrier": 36, "error": 1}, {"product": "C1=CNCN=1.CC(N)=O", "reaction_energy": 46, "barrier": 53, "error": 1}]}

{"reactant": "C=NC#CC(C)(C)CN", "reactions_kcal_mol": [{"product": "C=N.C=NC=C=C(C)C", "reaction_energy": 19, "barrier": 51, "error": 1}, {"product": "C=NC(=C=C(C)C)CN", "reaction_energy": -5, "barrier": 66, "error": 1, "type": "[1,3] shift of a group"}, {"product": "C=N[C][C@H]1C[C@@]1(C)CN", "reaction_energy": 21, "barrier": 74, "error": 1}]}

{"reactant": "CC[C@]1(C(N)=O)N2C[Si@H]21", "reactions_kcal_mol": [{"product": "CC/C(=C(\\N)O)[SiH]1C=N1", "reaction_energy": 0, "barrier": 56, "error": 1}]}

{"reactant": "C=C([O-])S(C)=O", "reactions_kcal_mol": [{"product": "C=S(=O)=C(C)[O-]", "reaction_energy": 20, "barrier": 45, "error": 1, "type": "[1,4] hydrogen shift"}, {"product": "C=C([O-])[S+]([CH2-])O", "reaction_energy": 22, "barrier": 47, "error": 1, "type": "[1,3] hydrogen shift"}, {"product": "C=C(OC)S[O-]", "reaction_energy": 18, "barrier": 62, "error": 2, "type": "[1,3] shift of a group"}, {"product": "[CH-]=C(O)S(C)=O", "reaction_energy": 45, "barrier": 68, "error": 1, "type": "[1,3] hydrogen shift"}, {"product": "CSC(=O)C[O-]", "reaction_energy": -5, "barrier": 70, "error": 1, "type": "[1,3] shift of a group"}]}

{"reactant": "C=C1CC(C)NN1", "reactions_kcal_mol": [{"product": "C=CNNC(=C)C", "reaction_energy": 15, "barrier": 69, "error": 1}, {"product": "C=CCC(=C)NN", "reaction_energy": 15, "barrier": 73, "error": 1}, {"product": "C=C(C)N/N=C\\C", "reaction_energy": 6, "barrier": 81, "error": 2}]}

{"reactant": "O=C=C1C=CC1.OC1(S)C=C1Br", "reactions_kcal_mol": [{"product": "O=C1C2=C[C@H](C2)[C@H]2[C@@](O)(S)[C@@]12Br", "reaction_energy": -25, "barrier": 15, "error": 1, "type": "[4+2] cycloaddition"}, {"product": "O=C1C2=C[C@H](C2)[C@]2(Br)[C@H]1[C@]2(O)S", "reaction_energy": -26, "barrier": 16, "error": 1, "type": "[4+2] cycloaddition"}, {"product": "O=C1C2=C[C@H](C2)[C@H]2[C@]1(Br)[C@@]2(O)S", "reaction_energy": -16, "barrier": 18, "error": 1, "type": "[4+2] cycloaddition"}, {"product": "O=C1C2=C[C@H](C2)[C@@]2(Br)[C@@H]1[C@@]2(O)S", "reaction_energy": -18, "barrier": 19, "error": 1, "type": "[4+2] cycloaddition"}, {"product": "O=C=C1C=C[C@H]1[C@@H]1[C@@H](Br)[C@@]1(O)S", "reaction_energy": -47, "barrier": 28, "error": 1, "type": "addition"}, {"product": "O=C=C1CC[C@H]1O[C@]1(S)C=C1Br", "reaction_energy": -21, "barrier": 39, "error": 1, "type": "addition"}, {"product": "O=CC1=C[C@H](O[C@]2(S)C=C2Br)C1", "reaction_energy": -22, "barrier": 60, "error": 1, "type": "addition"}]}